Partners for O=C1C=CC(=O)C(O)=C1: lowest calculated barriers found (gas phase, no zero-point energy; reactants and products apart; machine-learned potential)

| partner | products | barrier (kJ/mol) | reaction energy (kJ/mol) |
|---|---|---|---|
| furan | O=C1C=CC(=O)[C@@H]([C@H]2C=COC2)C1=O | 158 ± 2 | +13 ± 2 |
| performic acid | O=C1C(O)=CC(=O)[C@@H]2O[C@H]12.O=CO | 94 ± 2 | -176 ± 2 |
| cyclopentadiene | O=C1C(O)=CC(=O)[C@H]2[C@@H]1[C@@H]1C=C[C@H]2C1 | 47 ± 2 | -108 ± 2 |
| 1,3-butadiene | O=C1C(O)=CC(=O)[C@@H]2CC=CC[C@H]12 | 67 ± 2 | -169 ± 2 |
| 2-methoxybutadiene | COC1=CCC2(C=CC(=O)C=C2O)OC1 | 124 ± 3 | -66 ± 3 |
| formonitrile oxide | O=C1C=CC(=O)[C@@]2(O)ON=C[C@@H]12 | 41 ± 4 | -153 ± 4 |
| hydroxyborane | O=C1CC(BO)C(=O)C=C1O | 76 ± 3 | -140 ± 3 |
| ozone | O=C1C=CC(=O)[C@@]2(O)OOO[C@@H]12 | 20 ± 2 | -175 ± 2 |
| dimethylamine | CN(C)C1(O)C=CC(=O)C=C1O | 102 ± 4 | -28 ± 4 |
| isoprene | C=C(C)[C@@H](C)[C@@H]1C(=O)C=CC(=O)C1=O | 127 ± 2 | -54 ± 2 |
| aniline | N=C1C=CC=C[C@@H]1[C@@H]1CC(=O)C(O)=CC1=O | 132 ± 5 | +31 ± 5 |
| diazomethane | O=C1C(O)=CC(=O)[C@@H]2CN=N[C@H]12 | 25 ± 4 | -127 ± 4 |
| methanethiol | CSC1(O)C=CC(=O)C=C1O | 149 ± 9 | -27 ± 3 |
| methylborane | CBC1CC(=O)C=C(O)C1=O | -11 ± 3 | -133 ± 3 |
| methyl vinyl ether | CO[C@@H](C)[C@H]1C(=O)C=CC(=O)C1=O | 119 ± 2 | -63 ± 2 |